Easiest reactions found, calculated (gas phase, electronic energies; products apart; closed-shell steps only)

From O=CC(/C=C/B(O)O)C1CCC1

| product | barrier (kcal/mol) | reaction energy (kcal/mol) |
|---|---|---|
| C=O.OB(O)C=C=CC1CCC1 | 87.6 ± 0.8 | 34.3 ± 0.8 |

From CO/C=C/[C@@H](C=O)[C@@H]1CO1

| product | barrier (kcal/mol) | reaction energy (kcal/mol) |
|---|---|---|
| CO/C=C/C(C=O)=C/CO | 55.9 ± 0.4 | -16.4 ± 0.4 |
| CO/C=C/C(C=O)CC=O | 63.0 ± 2.0 | -22.8 ± 0.4 |
| CO/C=C/C(C=O)C(C)=O | 64.9 ± 2.1 | -28.3 ± 0.4 |

From CP(C)C(C=O)/C=C\S(C)(=O)=O

| product | barrier (kcal/mol) | reaction energy (kcal/mol) |
|---|---|---|
| CP(C)OS(C)(=O)=C/C=C/C=O | 57.6 ± 0.9 | 24.8 ± 0.9 |
| CP(C)C1OS(C)(=O)=CC1C=O | 72.3 ± 0.9 | 40.1 ± 0.8 |
| CP(C)C1=CC(S(C)(=O)=O)OC1 | 74.0 ± 0.9 | -1.2 ± 0.8 |

From CSC(C=O)/C=C\Cl

| product | barrier (kcal/mol) | reaction energy (kcal/mol) |
|---|---|---|
| C=S.O/C=C\C=C/Cl | 44.9 ± 0.6 | 30.5 ± 0.6 |
| C=S.O=C/C=C\CCl | 48.2 ± 0.6 | 27.4 ± 0.6 |
| CSC(/C=C\Cl)=C\O | 65.2 ± 0.6 | 2.0 ± 0.6 |
| CSC1=CC(Cl)OC1 | 71.2 ± 2.1 | -5.7 ± 0.6 |
| CS[C@@H]1[C@H]2O[C@@H](Cl)[C@H]21 | 74.6 ± 2.1 | 30.0 ± 0.6 |

From C=CC(Br)C=O

| product | barrier (kcal/mol) | reaction energy (kcal/mol) |
|---|---|---|
| O=C/C=C\CBr | 45.6 ± 2.1 | -2.2 ± 0.4 |
| C/C=C/Br.[C-]#[O+] | 47.6 ± 0.4 | -1.8 ± 0.4 |
| C=C/C(Br)=C\O | 69.8 ± 0.4 | 4.8 ± 0.4 |

From O=CC/C=C\C(=O)O

| product | barrier (kcal/mol) | reaction energy (kcal/mol) |
|---|---|---|
| O=C(O)/C=C\C=C/O | 32.8 ± 0.3 | 2.0 ± 0.3 |

From N#Cc1ccc(/C=C/CC=O)cc1

| product | barrier (kcal/mol) | reaction energy (kcal/mol) |
|---|---|---|
| N#Cc1ccc(/C=C/C=C/O)cc1 | 65.0 ± 0.9 | 2.0 ± 0.9 |

From O=CC(/C=C\[SiH3])C(F)F

| product | barrier (kcal/mol) | reaction energy (kcal/mol) |
|---|---|---|
| FC(F)C1C=C[SiH2]OC1 | 40.0 ± 0.6 | -42.0 ± 0.6 |
| O[C@@H]1[C@H](C=[SiH2])[C@H]1C(F)F | 48.4 ± 0.6 | 31.3 ± 0.6 |
| FC(F)C1=COC([SiH3])C1 | 59.5 ± 0.6 | -1.4 ± 0.7 |
| C=O.FC(F)/C=C\C=[SiH2] | 62.2 ± 0.6 | 42.6 ± 0.6 |
| O[C@@H]1[SiH2]C=C[C@@H]1C(F)F | 65.0 ± 0.6 | -12.6 ± 0.6 |
| O/C=C(/C=C\[SiH3])C(F)F | 65.4 ± 0.6 | 2.8 ± 0.6 |
| FC(F)[C@@H]1CO[C@H]1C=[SiH2] | 69.0 ± 0.7 | 33.7 ± 0.6 |